Computed reactant, transition state and product (gas phase, electronic energies; ±0.5 kcal/mol)

C=C1C=C(Cl)C1C → C=C=C/C(Cl)=C/C (ring opening)

Start (Å)
C 2.108 -0.025 -0.059
C 0.876 0.404 0.203
C 0.224 1.200 1.250
C -0.974 1.059 0.650
Cl -2.548 1.597 1.013
C -0.474 0.222 -0.512
C -1.010 -1.190 -0.622
H 2.309 -0.623 -0.937
H 2.936 0.211 0.592
H 0.566 1.700 2.142
H -0.523 0.747 -1.467
H -0.971 -1.686 0.349
H -0.419 -1.771 -1.327
H -2.044 -1.185 -0.966

Saddle point (Å), 38.9 kcal/mol above the start
C 2.328 -0.164 0.303
C 1.252 0.597 0.380
C 0.388 1.462 1.010
C -0.833 0.943 0.599
Cl -2.313 0.986 1.483
C -0.628 0.157 -0.552
C -1.384 -1.099 -0.850
H 2.599 -0.667 -0.614
H 2.954 -0.319 1.173
H 0.607 2.355 1.577
H -0.172 0.664 -1.390
H -1.620 -1.649 0.058
H -0.802 -1.740 -1.509
H -2.321 -0.870 -1.361

Product (Å), 5.9 kcal/mol from the start
C 2.916 0.572 0.224
C 1.711 0.867 0.632
C 0.497 1.156 1.036
C -0.699 0.409 0.616
Cl -2.033 0.573 1.723
C -0.802 -0.329 -0.492
C -1.981 -1.126 -0.936
H 3.315 1.004 -0.685
H 3.546 -0.103 0.785
H 0.346 1.985 1.716
H 0.080 -0.341 -1.122
H -2.801 -1.061 -0.227
H -1.706 -2.174 -1.054
H -2.333 -0.777 -1.908

Bond lengths, start to saddle to product (Å; atoms in order): C2–C6 1.54, 2.15, 3.00


C[Si](C)(C)C=C=CBr → C#CC(Br)[Si](C)(C)C ([1,3] shift of a group)

Start (Å)
C 0.832 2.878 1.297
C -0.045 2.021 0.855
C -0.863 1.119 0.382
Br 1.697 4.089 0.121
Si -0.243 -0.550 -0.214
C -0.482 -0.625 -2.063
C 1.558 -0.699 0.229
C -1.256 -1.878 0.617
H 1.128 2.977 2.328
H -1.919 1.372 0.321
H -0.143 -1.584 -2.460
H -1.533 -0.507 -2.331
H 0.081 0.166 -2.557
H 1.963 -1.645 -0.136
H 1.702 -0.665 1.308
H 2.139 0.110 -0.213
H -1.137 -1.845 1.700
H -0.953 -2.868 0.276
H -2.317 -1.760 0.393

Saddle point (Å), 52.4 kcal/mol above the start
C 0.440 2.466 2.157
C -0.319 1.741 1.511
C -0.851 1.132 0.421
Br 1.162 3.090 -0.549
Si -0.149 -0.474 -0.291
C -0.399 -0.418 -2.133
C 1.639 -0.614 0.183
C -1.156 -1.846 0.478
H 0.999 3.034 2.863
H -1.755 1.575 0.012
H -0.068 -1.353 -2.590
H -1.450 -0.277 -2.388
H 0.172 0.399 -2.573
H 2.040 -1.574 -0.145
H 1.769 -0.546 1.264
H 2.220 0.185 -0.277
H -1.041 -1.853 1.563
H -0.824 -2.815 0.100
H -2.217 -1.744 0.250

Product (Å), 2.2 kcal/mol from the start
C -0.067 1.827 2.706
C -0.291 1.695 1.528
C -0.538 1.448 0.127
Br 0.412 2.778 -0.977
Si 0.011 -0.301 -0.401
C -0.373 -0.515 -2.209
C 1.828 -0.468 -0.048
C -0.986 -1.490 0.633
H 0.119 1.967 3.742
H -1.588 1.612 -0.110
H -0.153 -1.538 -2.522
H -1.428 -0.326 -2.414
H 0.218 0.163 -2.823
H 2.183 -1.460 -0.332
H 2.029 -0.327 1.014
H 2.405 0.271 -0.604
H -0.820 -1.315 1.696
H -0.699 -2.520 0.411
H -2.055 -1.393 0.437

Bond lengths, start to saddle to product (Å; atoms in order): C1–Br4 1.90, 2.87, 3.83; C3–Br4 3.93, 2.97, 1.97